Computed reactant, transition state and product (electronic energies, gas phase; ±0.6 kcal/mol)

Clc1ccc([CH+]c2ccccc2)cc1 → Clc1ccc2c(c1)C1C=C[CH+]C=C1C2

24
reactant, positions in Å
C 2.16 -0.59 1.57
C 2.28 -1.48 2.62
C 1.25 -2.40 2.86
C 0.11 -2.42 2.05
C -0.03 -1.51 1.02
C 0.99 -0.56 0.78
C 0.92 0.42 -0.23
C -0.17 0.92 -0.95
C 0.11 1.67 -2.13
C -0.90 2.15 -2.92
C -2.23 1.94 -2.53
Cl -3.49 2.55 -3.49
C -2.54 1.26 -1.34
C -1.53 0.76 -0.56
H 2.95 0.12 1.37
H 3.17 -1.49 3.23
H 1.35 -3.11 3.66
H -0.65 -3.17 2.22
H -0.88 -1.58 0.36
H 1.88 0.87 -0.50
H 1.14 1.83 -2.41
H -0.69 2.70 -3.83
H -3.57 1.16 -1.04
H -1.77 0.29 0.38

24
transition state, 83.3 kcal/mol above the reactant
C 2.36 -0.63 1.17
C 2.61 -1.87 1.74
C 1.59 -2.82 1.80
C 0.33 -2.53 1.29
C 0.07 -1.29 0.72
C 1.08 -0.33 0.68
C 0.86 1.02 0.12
C -0.52 1.49 -0.22
C -0.27 1.70 -1.52
C -0.99 1.59 -2.66
C -2.34 1.65 -2.24
Cl -3.50 1.94 -3.45
C -2.76 1.58 -0.89
C -1.87 1.47 0.16
H 3.14 0.12 1.13
H 3.58 -2.09 2.14
H 1.79 -3.79 2.23
H -0.46 -3.28 1.33
H -0.90 -1.08 0.30
H 1.45 1.82 0.56
H 1.31 1.08 -0.98
H -0.67 1.68 -3.69
H -3.83 1.59 -0.71
H -2.20 1.30 1.18

24
product, +11.3 kcal/mol relative to the reactant
C 2.33 -0.68 1.31
C 2.78 -1.80 0.60
C 2.02 -2.43 -0.41
C 0.77 -1.97 -0.72
C 0.20 -0.89 0.08
C 1.09 -0.18 1.01
C 0.45 1.11 1.43
C -0.68 1.27 0.44
C -0.80 0.14 -0.38
C -1.75 0.05 -1.38
C -2.59 1.15 -1.55
Cl -3.77 1.10 -2.80
C -2.49 2.28 -0.75
C -1.53 2.35 0.26
H 2.98 -0.20 2.02
H 3.77 -2.18 0.81
H 2.44 -3.27 -0.94
H 0.16 -2.46 -1.46
H -0.34 -1.53 0.82
H 0.11 1.05 2.47
H 1.18 1.92 1.39
H -1.86 -0.82 -2.01
H -3.16 3.11 -0.92
H -1.46 3.23 0.87

Changing bonds at start, saddle and product (Å; atoms numbered as listed): C9–H21 1.08, 1.78, 3.20; C5–C9 4.48, 3.75, 1.51; C7–H21 2.60, 1.19, 1.09


C=C=C1CCN1CC → CC#CCC/N=C\C

19
reactant, positions in Å
C -2.03 0.11 -2.23
C -1.46 0.33 -1.07
C -0.89 0.55 0.09
C -0.61 1.76 0.95
C 0.44 0.86 1.65
N -0.19 -0.30 0.98
C 0.55 -1.45 0.50
C 1.70 -1.14 -0.44
H -1.49 0.23 -3.16
H -3.07 -0.19 -2.30
H -1.44 2.04 1.59
H -0.22 2.64 0.43
H 1.45 1.07 1.31
H 0.41 0.80 2.74
H 0.91 -2.00 1.37
H -0.18 -2.10 0.00
H 2.14 -2.06 -0.82
H 2.49 -0.58 0.06
H 1.35 -0.55 -1.29

19
transition state, 48.4 kcal/mol above the reactant
C -1.38 -0.67 -1.72
C -1.60 0.54 -1.06
C -1.26 0.96 0.09
C -0.74 2.01 1.00
C 0.49 1.12 1.25
N -0.26 -0.13 0.99
C 0.25 -1.20 0.34
C 1.67 -1.20 -0.18
H -0.77 -0.65 -2.62
H -2.21 -1.37 -1.79
H -1.34 2.12 1.90
H -0.58 2.98 0.53
H 1.27 1.33 0.51
H 0.92 1.13 2.25
H -0.12 -2.15 0.70
H -0.55 -1.19 -0.83
H 1.87 -2.13 -0.73
H 2.40 -1.13 0.63
H 1.84 -0.37 -0.87

19
product, -13.8 kcal/mol relative to the reactant
C -1.63 -0.27 -2.63
C -1.32 0.39 -1.37
C -1.06 0.94 -0.33
C -0.72 1.60 0.93
C 0.54 1.02 1.57
N 0.28 -0.33 2.05
C 0.79 -1.32 1.44
C 1.70 -1.31 0.24
H -1.23 0.29 -3.47
H -2.70 -0.36 -2.76
H -1.55 1.50 1.64
H -0.57 2.67 0.76
H 1.38 1.09 0.87
H 0.79 1.62 2.45
H 0.55 -2.29 1.85
H -1.20 -1.27 -2.66
H 1.67 -2.28 -0.25
H 2.73 -1.12 0.54
H 1.41 -0.55 -0.49

Changing bonds at start, saddle and product (Å; atoms numbered as listed): C3–N6 1.41, 1.73, 3.00; C7–H16 1.09, 1.42, 4.55; C1–H16 3.64, 1.32, 1.09


C[C@H]1CC[C@@]1(F)SCl → CC1CC[C-](F)[S+]1Cl ([1,2] shift of a group)

16
reactant, positions in Å
C -0.03 -1.80 0.82
C -0.52 -0.43 0.42
C 0.12 0.84 1.03
C -0.08 1.55 -0.33
C -0.22 0.17 -0.97
F -1.23 0.05 -1.90
S 1.31 -0.51 -1.61
Cl 1.76 0.89 -3.00
H -0.45 -2.58 0.18
H -0.34 -2.02 1.85
H 1.05 -1.87 0.78
H -1.61 -0.37 0.52
H -0.38 1.27 1.90
H 1.17 0.68 1.25
H 0.70 2.20 -0.70
H -1.05 2.06 -0.38

16
transition state, 39.0 kcal/mol above the reactant
C 0.32 -1.83 1.02
C -0.33 -0.60 0.46
C 0.11 0.77 0.91
C -0.47 1.59 -0.24
C -0.40 0.61 -1.37
F -1.22 0.90 -2.37
S 0.72 -0.58 -1.56
Cl 2.05 0.16 -3.18
H 0.07 -2.72 0.44
H -0.05 -1.99 2.04
H 1.40 -1.72 1.05
H -1.41 -0.69 0.41
H -0.28 1.06 1.89
H 1.19 0.83 0.92
H 0.03 2.53 -0.48
H -1.53 1.81 -0.06

16
product, +10.5 kcal/mol relative to the reactant
C 0.80 -1.74 0.80
C -0.18 -0.73 0.26
C 0.03 0.71 0.73
C -0.82 1.62 -0.16
C -0.91 0.88 -1.45
F -1.33 1.53 -2.53
S -0.17 -0.57 -1.58
Cl 2.25 -0.63 -1.83
H 0.64 -2.73 0.36
H 0.63 -1.82 1.88
H 1.83 -1.44 0.62
H -1.20 -1.05 0.46
H -0.23 0.79 1.78
H 1.08 0.95 0.61
H -0.38 2.60 -0.31
H -1.83 1.76 0.24

Changing bonds at start, saddle and product (Å; atoms numbered as listed): C2–C5 1.55, 2.19, 2.46; C2–S7 2.74, 2.27, 1.85